Calculated reactions, lowest barriers found (gas phase, electronic energies; products apart; ±0.6 kcal/mol)

reaction, barrier, reaction energy (kcal/mol)
C=C/C(=C/C)C(=O)SC>>C=CC(C=C)=C(O)SC  36.2  16.7
C=C/C(=C/C)C(=O)SC>>CSC(=O)C1=CCC1C  39.4  6.2
C=C/C(=C/C)C(=O)SC>>C=CC(=C=O)C=C.CS  54.5  35.8